Computed reactions and barriers (gas phase, electronic energies; relative to separate molecules; from a machine-learned potential, ±0.7 kcal/mol)

C[SH:3].F[C:1](CC1CCC1)=[O:2] → C[S:3][C:1](F)(CC1CCC1)[OH:2] (addition): broken S3-H4; formed C1-S3, O2-H4; ΔE = -2 kcal/mol   barrier 44 kcal/mol